Addition: 25 computed examples (electronic energies, gas phase; relative to separate molecules; closed-shell steps only; machine-learned potential)

(barrier, reaction energy; kJ/mol)
C1=CONC1.ClC1=COPC1 | ClC1=CPO[C@@H]1[C@H]1CNOC1 | 138 ± 9 | -99 ± 3
C/C=C(/O)N=S.CN(C)CCP | CC/C(O)=N/SPCCN(C)C | 45 ± 9 | -224 ± 9
C=C1CN=C1C.SC1OCO1 | CC1=NCC1CSC1OCO1 | 206 ± 3 | -100 ± 3
C=C=NC=N.CC[SiH](C)Cl | CC[Si](C)(Cl)C/C=N/C=N | 114 ± 3 | -182 ± 3
FC(CS)CS.OC1C=CC=N1 | O[C@@H]1N=CC[C@@H]1SC[C@@H](F)CS | 204 ± 4 | -90 ± 4
C/C(C=O)=N\O.O=C1C=NC1Cl | C/C(C=O)=N\O[C@@]1(O)C=N[C@@H]1Cl | 172 ± 4 | -48 ± 4
CC(CO)NO.O=CC/C=C/O | C[C@@H](CO)N(O)[C@@H](O)C/C=C/O | 129 ± 4 | -48 ± 4
Clc1coc(Cl)n1.N[SiH]1CN1 | N[Si@@]1([C@H]2O[C@H](Cl)N=C2Cl)CN1 | 119 ± 3 | -81 ± 3
C#CCC(F)=S.CON=C=S | CONC(=S)C=C=CC(F)=S | 131 ± 3 | -124 ± 3
S=CCC1=CC1.SC1=NC1Cl | SC1=C(Cl)N1C(S)CC1=CC1 | 115 ± 3 | 62 ± 3
O/C(F)=C/CS.O=C=C=NO | O=C(F)C(CS)C(O)=C=NO | 37 ± 3 | -168 ± 3
C/C(C=O)=N\O.O=C1C=NC1Cl | C=C(C=O)N(O)[C@@H]1N[C@H](Cl)C1=O | 146 ± 4 | -29 ± 4
C=C(C)C=C=O.C[Si]1(F)CC1 | C/C(=C/C=O)CC[Si]1(F)CC1 | 262 ± 9 | -78 ± 3
CB1CC(=O)C1.CC1OC=CO1 | CB1C=C(O[C@@H]2CO[C@H](C)O2)C1 | 136 ± 4 | -87 ± 4
CCC(S)CO.N/N=C1/CCC1=O | CCC(CO)SN(N)C1=C(O)CC1 | 184 ± 4 | 43 ± 4
Cc1cnco1.NC1=CPCC1 | C=C1OC=N[C@@H]1[C@@]1(N)CCPC1 | 168 ± 4 | -16 ± 4
C=NC(F)Br.CN(C)C1=CC1 | CN(C)C1(C/N=C(\F)Br)CC1 | 97 ± 3 | -207 ± 3
C[C@@]1(Cl)C[C@@H]1O.NC(N)=C=C=S | C[C@@]1(Cl)C[C@@H]1OC(=S)C=C(N)N | 125 ± 4 | -173 ± 4
C=NN1C=C1.O=C=C1NC1Br | C=NN1C[C@@H]1C(=O)C1=N[C@@H]1Br | 64 ± 3 | -316 ± 3
C=NOSCO.NC(F)C1=CN1 | N[C@@H](F)C1=N[C@@H]1CNOSCO | 41 ± 4 | -198 ± 4
COC(=O)CS.S=NC#CS | COC(=O)CSN(S)C#CS | 123 ± 9 | -79 ± 9
BrC=C=C1CO1.N=C=C1NS1 | N=C(C1=NS1)/C(CBr)=C1/CO1 | 48 ± 3 | -284 ± 3
C=CC(S)NN.SC1=NC1Cl | C=C[C@@H](S)NN[C@]1(S)N[C@H]1Cl | 154 ± 3 | -88 ± 3
CC1=C(C=O)N1.OCS | CC1=C(C(O)OCS)N1 | 160 ± 3 | -43 ± 3
CN1[C]C=NC1.[O-]C1=P2=[NH+]C12 | CN1CN=C[C@@H]1[C@]12NP1C2=O | 72 ± 4 | -204 ± 3